Easiest computed reactions found for CS(=O)(=O)/C=C/C#N, by partner (gas phase, electronic energies; relative to separate molecules; closed-shell steps only; ±0.9 kcal/mol)

- methanethiol → CSC(C#N)C=S(C)(=O)O (barrier 29 kcal/mol, reaction energy 19 kcal/mol)
- ammonia → CS(=O)(O)=CC(N)C#N (barrier 30 kcal/mol, reaction energy 26 kcal/mol)
- cyclopentadiene → CS(=O)(=O)/C=C/C(=N)C1C=CC=C1 (barrier 34 kcal/mol, reaction energy -10 kcal/mol)
- imidazole → CS1(=O)=CC(C#N)C2NC=NC2O1 (barrier 41 kcal/mol, reaction energy 27 kcal/mol)
- furan → CS1(=O)=CC(C#N)C2OC=CC2O1 (barrier 42 kcal/mol, reaction energy 24 kcal/mol)
- trimethylamine → CN(C)CC(CC#N)S(C)(=O)=O (barrier 73 kcal/mol, reaction energy -30 kcal/mol)